Lowest calculated barriers found (gas phase, electronic energies; machine-learned potential)

**C=C1OCCSC1=C**
1. C1CSC2=C(CC2)O1; activation energy 164 ± 2 kJ/mol   ΔE = 18 ± 2 kJ/mol
2. C=CSC(=C)C(C)=O; activation energy 239 ± 2 kJ/mol   ΔE = -13 ± 2 kJ/mol
3. C=COC(=C)C(C)=S; activation energy 245 ± 3 kJ/mol   ΔE = 50 ± 2 kJ/mol
4. C=C1OCC=[S+][C-]1C; activation energy 351 ± 9 kJ/mol   ΔE = 104 ± 2 kJ/mol

**C=C/N=C(\Br)SSN=O**
1. C=CN(N=O)C(Br)=S=S; activation energy 113 ± 3 kJ/mol   ΔE = 81 ± 3 kJ/mol
2. C=CN(SN=O)C(=S)Br; activation energy 165 ± 3 kJ/mol   ΔE = 49 ± 3 kJ/mol
3. O=NSSC1(Br)CC=N1; activation energy 199 ± 3 kJ/mol   ΔE = 46 ± 3 kJ/mol